Calculated reactions, lowest barriers found (gas phase, no zero-point energy; products apart, ions in contact; closed-shell steps only)

**C=C=C1SSCNC1C**
- C=C=C(SS)C(C)N=C: barrier 43.4 ± 0.7 kcal/mol; ΔE +16.8 ± 0.6 kcal/mol
- C=CC(=S)C(C)NC=S: barrier 49.5 ± 0.7 kcal/mol; ΔE -10.2 ± 0.6 kcal/mol
- C=C1SCNC(C)C1=S: barrier 59.4 ± 2.1 kcal/mol; ΔE -10.5 ± 0.6 kcal/mol  ([1,3] shift of a group)
- C=CC(=S=S)C(C)N=C: barrier 59.9 ± 0.7 kcal/mol; ΔE +5.3 ± 0.6 kcal/mol
- C=CNCSSC#CC: barrier 61.5 ± 0.7 kcal/mol; ΔE +16.4 ± 0.7 kcal/mol
- C#CC(=S)C(C)NCS: barrier 62.8 ± 0.7 kcal/mol; ΔE +25.4 ± 0.6 kcal/mol
- C=C=[C-][SH+]SC/N=C/C: barrier 78.7 ± 0.7 kcal/mol; ΔE +65.7 ± 0.7 kcal/mol

**CC(C)(O)C(C)(N)O**
- CC(=O)C(C)(C)O.N: barrier 36.7 ± 0.6 kcal/mol; ΔE +8.2 ± 0.6 kcal/mol  (loss of ammonia)
- CC(=N)C(C)(C)O.O: barrier 49.8 ± 0.6 kcal/mol; ΔE +12.0 ± 0.6 kcal/mol  (loss of water)
- CC(C)(C)C(N)=O.O: barrier 67.8 ± 0.6 kcal/mol; ΔE -6.9 ± 0.6 kcal/mol  (loss of water)
- C=C(O)C(C)(C)O.N: barrier 77.7 ± 0.6 kcal/mol; ΔE +21.8 ± 0.6 kcal/mol  (loss of ammonia)
- C.CC(C)(O)C(N)=O: barrier 83.4 ± 0.6 kcal/mol; ΔE -3.3 ± 0.6 kcal/mol  (loss of methane)
- CC(C)O.CC(N)=O: barrier 83.5 ± 0.6 kcal/mol; ΔE +3.0 ± 0.6 kcal/mol
- CC(=N)O.CC(C)O: barrier 97.4 ± 0.6 kcal/mol; ΔE +13.6 ± 0.6 kcal/mol

**N[C@@H](O)[C@]1(CS)C[C@H]1F**
- N.O=C[C@]1(CS)C[C@H]1F: barrier 41.5 ± 0.6 kcal/mol; ΔE +9.5 ± 0.6 kcal/mol  (loss of ammonia)
- N=C[C@]1(CS)C[C@H]1F.O: barrier 56.4 ± 0.6 kcal/mol; ΔE +11.9 ± 0.6 kcal/mol  (loss of water)
- C[C@@H](F)[C@@]1([C@@H](N)O)CS1: barrier 63.5 ± 0.6 kcal/mol; ΔE -14.1 ± 0.6 kcal/mol
- C=S.N[C@@H](O)[C@@H]1C[C@H]1F: barrier 86.3 ± 0.7 kcal/mol; ΔE +29.4 ± 0.6 kcal/mol

**CC(S)(CN)SCS**
- CC(=S)CN.SCS: barrier 40.7 ± 0.6 kcal/mol; ΔE +20.3 ± 0.6 kcal/mol
- C=S.CC(S)(S)CN: barrier 43.8 ± 0.6 kcal/mol; ΔE +24.1 ± 0.6 kcal/mol
- C=C(CN)SCS.S: barrier 60.5 ± 0.6 kcal/mol; ΔE +22.2 ± 0.6 kcal/mol  (loss of hydrogen sulfide)
- CC(CN)(CS)SS: barrier 74.8 ± 0.6 kcal/mol; ΔE -7.7 ± 0.6 kcal/mol

**C=CNC(=C=C(N)F)NC**
- C=CNC(=C=C=N)NC.F: barrier 27.3 ± 0.7 kcal/mol; ΔE +8.5 ± 0.7 kcal/mol  (loss of hydrogen fluoride)
- C=C/N=C(/C=C(/N)F)NC: barrier 33.6 ± 0.7 kcal/mol; ΔE -20.3 ± 0.7 kcal/mol  ([1,3] hydrogen shift)
- C=C[N-]C(=C=C(N)F)[NH2+]C: barrier 45.2 ± 0.7 kcal/mol; ΔE +29.2 ± 0.7 kcal/mol  ([1,3] hydrogen shift)
- C=C[NH2+]C(=C=C(N)F)[N-]C: barrier 51.5 ± 0.7 kcal/mol; ΔE +38.1 ± 0.7 kcal/mol  ([1,3] hydrogen shift)
- C/C=N/C(=C=C(N)F)NC: barrier 64.2 ± 0.7 kcal/mol; ΔE -3.9 ± 0.7 kcal/mol  ([1,3] hydrogen shift)
- C=C=N.CNC#CC(N)F: barrier 70.9 ± 0.7 kcal/mol; ΔE +32.5 ± 0.7 kcal/mol

**B/C(C)=C(\CCN)N(C)N**
- BC(C)C(=C)N(C)N.C=N: barrier 51.7 ± 0.7 kcal/mol; ΔE +27.9 ± 0.7 kcal/mol
- [BH2-]=C(C)/C(=C/CN)[NH+](C)N: barrier 72.7 ± 0.8 kcal/mol; ΔE +33.6 ± 0.7 kcal/mol  ([1,3] hydrogen shift)

**C=C(CC)OC(=O)CS**
- C=C(CC)OC1(O)CS1: barrier 38.2 ± 0.6 kcal/mol; ΔE +22.6 ± 0.6 kcal/mol
- CCC(C)=O.O=C1CS1: barrier 39.8 ± 0.6 kcal/mol; ΔE +19.9 ± 0.6 kcal/mol
- C=C(O)CC.O=C1CS1: barrier 46.5 ± 0.6 kcal/mol; ΔE +31.5 ± 0.6 kcal/mol
- C#CCC.O=C(O)CS: barrier 58.3 ± 0.6 kcal/mol; ΔE +27.6 ± 0.6 kcal/mol
- CCC(C)=O.O=C=CS: barrier 60.8 ± 0.6 kcal/mol; ΔE +21.2 ± 0.6 kcal/mol
- CCC1CSCC(=O)O1: barrier 67.1 ± 2.1 kcal/mol; ΔE -14.3 ± 0.6 kcal/mol
- C=C(CC)O/C(O)=C\S: barrier 70.8 ± 0.6 kcal/mol; ΔE +22.9 ± 0.6 kcal/mol  ([1,3] hydrogen shift)

**C[C@@]1(O)C[C@H]2O[C@]21C**
- CC(=O)[C@H]1C[C@@]1(C)O: barrier 48.8 ± 0.3 kcal/mol; ΔE -26.5 ± 0.4 kcal/mol
- C=C1[C@H](O)C[C@@]1(C)O: barrier 64.4 ± 0.3 kcal/mol; ΔE -7.0 ± 0.3 kcal/mol
- C[C@@]1(O)C=C[C@@]1(C)O: barrier 65.3 ± 0.3 kcal/mol; ΔE -8.0 ± 0.3 kcal/mol
- CC(=O)[C@]1(C)O[C@@H]1C: barrier 72.8 ± 0.3 kcal/mol; ΔE -19.3 ± 0.3 kcal/mol
- C=C1C[C@H]2O[C@@]12C.O: barrier 73.9 ± 0.3 kcal/mol; ΔE +19.0 ± 0.3 kcal/mol  (loss of water)

**C[C@@]1([C@@](F)(Br)CCN)CO1**
- C[C@@H](C=O)[C@@](F)(Br)CCN: barrier 58.5 ± 2.1 kcal/mol; ΔE -19.7 ± 0.7 kcal/mol
- C=C(CO)C(F)(Br)CCN: barrier 62.3 ± 0.7 kcal/mol; ΔE -7.0 ± 0.7 kcal/mol

**CCC(O)/N=C/CCl**
- CCC=O.N=CCCl: barrier 47.9 ± 0.6 kcal/mol; ΔE +14.4 ± 0.6 kcal/mol
- C=C.O/C=N/CCCl: barrier 54.8 ± 0.6 kcal/mol; ΔE +18.4 ± 0.6 kcal/mol  (loss of ethylene)
- C=C/[NH+]=C(/O)CC.[Cl-]: barrier 65.7 ± 0.6 kcal/mol; ΔE -14.2 ± 0.6 kcal/mol  (loss of chloride)
- CCC(O)N/C=C/Cl: barrier 67.2 ± 0.6 kcal/mol; ΔE +3.5 ± 0.6 kcal/mol  ([1,3] hydrogen shift)
- C=C/N=C(\O)CC.Cl: barrier 67.3 ± 0.6 kcal/mol; ΔE +4.8 ± 0.6 kcal/mol  (loss of hydrogen chloride)
- CC/C=N/C=C/Cl.O: barrier 74.2 ± 0.6 kcal/mol; ΔE +13.8 ± 0.6 kcal/mol  (loss of water)
- CC/C=N/C=C\Cl.O: barrier 75.4 ± 0.6 kcal/mol; ΔE +14.5 ± 0.6 kcal/mol  (loss of water)
- C=C=NC(O)CC.Cl: barrier 80.6 ± 0.7 kcal/mol; ΔE +23.3 ± 0.6 kcal/mol  (loss of hydrogen chloride)

**CCS/N=C\O**
- CC[SH+]/N=C\[O-]: barrier 20.7 ± 0.4 kcal/mol; ΔE +19.2 ± 0.4 kcal/mol  ([1,4] hydrogen shift)
- CC=S.N=CO: barrier 62.3 ± 0.5 kcal/mol; ΔE +12.7 ± 0.4 kcal/mol
- C=C.OCN=S: barrier 64.1 ± 0.4 kcal/mol; ΔE +53.4 ± 2.0 kcal/mol  (loss of ethylene)
- CC.O=CN=S: barrier 64.6 ± 0.5 kcal/mol; ΔE +41.7 ± 2.0 kcal/mol  (loss of ethane)

**CC(C)(ON)C(O)C=N**
- CC(C)(ON)[C@@H]1O[C@H]1N: barrier 45.2 ± 0.6 kcal/mol; ΔE +13.9 ± 0.6 kcal/mol
- CC(C)(O)C(C=N)ON: barrier 83.6 ± 0.7 kcal/mol; ΔE +1.9 ± 0.6 kcal/mol